Calculated relative energies of isomers, kcal/mol (electronic energies, gas phase; best shapes found; ±0.6 kcal/mol)

O=C1OC[C@H](CCl)[C@H]1S  0
O=C1OCC[C@H](Cl)[C@H]1S  3
OC1=C(S)C(CCl)CO1  17
O=C[C@H](S)[C@H](C=O)CCl  20
O[C@]12OC[C@H](CCl)[C@H]1S2  22
O=C1S[C@@H]1[C@H](CO)CCl  27
O=C=C(S)C(CO)CCl  30
O/C(=C/S)OC/C=C/Cl  45
[O-]C1=C[SH+]C(CCl)CO1  51

---

N#CC[C@H]1C(=O)OC[C@@H]1C(N)=O  0
N#CC[C@H]1C(=O)OC[C@@H]1C(=N)O  16
N#CC[C@@H]1[C@@H]2CO[C@@]1(O)NC2=O  19
N#CCC1=C(O)OCC1C(N)=O  21
N#CC[C@@H](C=O)[C@H](C=O)C(N)=O  22
N=C=C[C@H]1C(=O)OC[C@@H]1C(N)=O  27

---

CC(C)=CC(C)C(N)=S  0
CC(C)=CC(C)C(=N)S  10
CC1(C)CC1(C)C(=N)S  16
C=C(C)[C@H]1[C@@H](C)[C@]1(N)S  28

---

C=CCC(C=[OH+])CCl  0
C=C/C=C(\C[OH2+])CCl  2
[CH2+]/C=C\C(CO)CCl  13
C/C=C\C([CH+]Cl)CO  24